Isomers, calculated energies in kcal/mol (gas phase, no zero-point energy; best shapes found; from a machine-learned potential)

Nc1ccc(C2=CC2)cc1  0.0
N=C1C=CC(C2=CC2)=CC1  27.3 ± 0.7
NC1=CCC(=C2C=C2)C=C1  39.7 ± 0.7
NC1=C=CC(=C2CC2)C=C1  52.6 ± 0.8

CC(=O)/C=C(/[O-])Cc1cccs1  0.0
C=C([O-])CC(=O)Cc1cccs1  20.7 ± 0.8
CC(=O)CC(=O)Cc1c[c-]cs1  45.5 ± 0.9
CC(=O)[C@H]1C(=O)C[C-]2SC=C[C@@H]21  50.1 ± 0.9
CC(=O)[C@H]1C(=O)CC2=C[CH-][C@@H]1S2  53.8 ± 0.8

CC1=[O+]C(O)CO1  0.0
CC(=[OH+])OCC=O  12.9 ± 0.3
CO/C(C)=[O+]/C=O  15.5 ± 0.3
CC(=[OH+])O/C=C/O  21.6 ± 0.3
C=C(O)OCC=[OH+]  47.8 ± 0.3

CC1=NCCN1C#CN  0.0
NC1[C]N2CCN=C2C1  1.3 ± 0.6
CC1=NCCN1[C]C=N  9.9 ± 0.6
C/C=N\C(C)=N\C#CN  12.0 ± 0.6
C=C1NCCN1C#CN  12.4 ± 0.6
CC1=[N+](/[C-]=C/N)CC=N1  23.5 ± 0.6
C=C=NCCN=C=CN  24.0 ± 0.6